Calculated reactions, lowest barriers found (gas phase, no zero-point energy; products apart; closed-shell steps only; from a machine-learned potential, ±0.02 eV)

**C=CC(O)C(=C)CN**
  C=C1CN[C@H](C)[C@@H]1O   activation energy 2.48 eV   reaction energy -0.52 eV
  C=C1CN[C@H](C)[C@H]1O   activation energy 3.02 eV   reaction energy -0.56 eV
  C#C.C/C(=C/O)CN   activation energy 3.17 eV   reaction energy 1.39 eV  (loss of acetylene)
  C#CCN.C/C=C/O   activation energy 3.28 eV   reaction energy 1.51 eV
  C=C[C@H](O)[C@]1(C)CN1   activation energy 3.34 eV   reaction energy 0.27 eV
  C=C=CC(=C)CN.O   activation energy 3.62 eV   reaction energy 0.87 eV  (loss of water)